Easiest reactions found, calculated (gas phase, electronic energies)

Reactant: C1=N[C@@H]2CO[C@@H](C2)O1
Product: O/C=N\C1C=COC1
Reaction energy: +16.4 ± 0.6 kcal/mol
Barrier: 54.0 ± 0.6 kcal/mol

Reactant: C1=N[C@@H]2CO[C@@H](C2)O1
Product: C=COC/C=N\C=O
Reaction energy: +28.2 ± 0.6 kcal/mol
Barrier: 55.9 ± 0.6 kcal/mol

Reactant: C1=N[C@@H]2CO[C@@H](C2)O1
Product: O=CCC1COC=N1
Reaction energy: +2.9 ± 0.6 kcal/mol
Barrier: 64.1 ± 0.6 kcal/mol

Reactant: C1=N[C@@H]2CO[C@@H](C2)O1
Product: O=CNC1C=COC1
Reaction energy: 0.0 ± 0.6 kcal/mol
Barrier: 71.5 ± 0.6 kcal/mol

Reactant: C1=N[C@@H]2CO[C@@H](C2)O1
Product: N=COC1CC=CO1
Reaction energy: +11.8 ± 0.6 kcal/mol
Barrier: 82.2 ± 0.6 kcal/mol

Reactant: C1=N[C@@H]2CO[C@@H](C2)O1
Product: O=CC1CCOC=N1
Reaction energy: +4.0 ± 0.6 kcal/mol
Barrier: 91.8 ± 2.1 kcal/mol